[4+2] cycloaddition: 10 computed examples (gas phase, electronic energies; relative to separate molecules; machine-learned potential)

(reaction energy, barrier; kcal/mol)
N=C1N=NC1=S.O=NC=C=CF>>N=C1C(=S)N2ON=C/C(=C/F)N12  -38.9 ± 0.8  7.6 ± 2.2
C=CN(O)CCl.O=C=C=C=C=S>>O=C1C#CC(=S)C(N(O)CCl)C1  -23.0 ± 2.2  11.2 ± 2.2
CC(=S)/N=C\N.N#CSC1=CC1>>CC1=NC(N)N=C(SC2=CC2)S1  -18.6 ± 0.8  14.8 ± 0.8
C=NC(=S)OC.N#CC#CCl>>COC1=NCC(C#N)=C(Cl)S1  -61.7 ± 0.8  16.1 ± 0.8
FC#CC(F)Cl.O=C/N=C1\CS1>>FC1=C([C@H](F)Cl)[C@@]2(CS2)N=CO1  -73.8 ± 0.8  21.0 ± 0.8
C=C/N=C(\F)Cl.FC(F)=C=C=S>>F/C(Cl)=N\C1CC(F)(F)C#CS1  -7.9 ± 0.9  22.7 ± 2.2
C#CC#CC.C[Si]1(F)C=N1>>CC1=C=C=C[C@H]2N1[Si@@]2(C)F  -6.4 ± 0.8  22.9 ± 0.7
S=C1CNC1=S.S=c1cc(Cl)[nH]o1>>S=C1ON[C@]2(Cl)SC3=C(CN3)S[C@H]12  -4.9 ± 0.9  26.1 ± 0.9
C#CO[SiH2]C.C=CC1=CC1N>>C[SiH2]OC1=CCC=C2[C@H]1[C@H]2N  -65.5 ± 0.8  28.9 ± 0.8
C=NC(=S)OC.N#CC#CCl>>COC1=NCC(C#CCl)=NS1  -18.2 ± 0.8  29.9 ± 0.8